Loss of methane, calculated barrier and reaction energy (gas phase, no zero-point energy; products apart; closed-shell steps only)

barrier, reaction energy in kcal/mol
CC1CN(C)CN1>>C.CN1CC=NC1  85.8 ± 2.1  13.6 ± 0.5
BCC(N)C(C)=N>>BCC(N)C#N.C  102.0 ± 0.5  4.8 ± 0.5
C[Si](C)(C)C(O)C(=O)CO>>C.C[Si]1(C)OCC(=O)C1O  58.7 ± 0.7  -13.6 ± 0.7
CCC=C=C(C)C(C)F>>C.CCC#C/C(C)=C/F  88.0 ± 2.1  20.2 ± 0.6
C/C(O)=N\CC(=N)O>>C.N=C(O)CN=C=O  85.0 ± 0.6  5.1 ± 0.6
CS/C(N)=C\S>>C.NC(=S)C=S  56.9 ± 0.4  -0.4 ± 0.4
C[C@@H](CN)[C@](C)(F)S>>C.CC(CN)C(F)=S  91.1 ± 2.1  13.9 ± 0.6
C=CC(C)(C)C(=S)C(C)(C)O>>C.C=CC(C)(C)C(=S)C(C)=O  90.2 ± 0.8  8.1 ± 0.8
CC/C=C(\S)NCS>>C.C=CC(=S)NCS  59.8 ± 0.6  2.1 ± 0.6
C/C(O)=C(\N)CC(C)(C)C>>C.CC(C)(C)CC(N)=C=O  90.1 ± 0.7  20.8 ± 0.7
CCNC(C)O>>C.CC/N=C\O  89.8 ± 0.4  10.8 ± 0.4
C=CC(=O)OC(C)(C)NC>>C.C=CC(=O)O/C(C)=N\C  106.2 ± 0.7  16.4 ± 0.7